Computed reactions and their energies (gas phase, no zero-point energy; reactants and products apart; machine-learned potential)

reaction, reaction energy (kJ/mol)
CC#COC(C)Br>>C=CBr.CC=C=O,-34 ± 2
CC#COC(C)Br>>Br.C=COC#CC,92 ± 2
CC#COC(C)Br>>C#CC.CC(=O)Br,-48 ± 2
CC#COC(C)Br>>C=CBr.CC#CO,87 ± 2
CC1(N)N=CN1>>C/C(N)=N\C=N,-83 ± 2
CC1(N)N=CN1>>C#N.CC(=N)N,-39 ± 2
C[C@H](O)N(N)[C@@H](C)O>>CC(O)NN.CC=O,54 ± 2
C/C(CO)=N/P.NSCCN1NO1>>CC(CO)(NP)N1ON1CCSN,-101 ± 4
C/C(CO)=N/P.NSCCN1NO1>>C/C=N/P.C=O.NSCCN1NO1,88 ± 4
C/C(CO)=N/P.NSCCN1NO1>>C.NSCCN1ON1/C(CO)=N/P,-9 ± 4
C=C(CBr)C(=S)C(C)N>>C/C(CBr)=C1/SC1(C)N,-7 ± 3
C=C(CBr)C(=S)C(C)N>>CC(=C=S)CBr.CC=N,98 ± 3
C=C(CBr)C(=S)C(C)N>>C[C@@H](N)[C@]1(S)C/C1=C\Br,92 ± 3
C=C(CBr)C(=S)C(C)N>>C=CC(=S)C(=C)CBr.N,69 ± 3
C=CC/C(Cl)=C(/N)NC>>C/N=C(\N)[C@@]1(Cl)C[C@H]1C,-21 ± 3
C=CC/C(Cl)=C(/N)NC>>C=CCC(Cl)/C(N)=N/C,-40 ± 3
C=CC/C(Cl)=C(/N)NC>>CNC(=N)[C@@]1(Cl)C[C@H]1C,-21 ± 3
C=CC/C(Cl)=C(/N)NC>>C=CC=C=C(N)NC.Cl,121 ± 3
C=C(Cl)C=N.CC=C=CN1NO1>>CC1NC=C(Cl)C/C1=C\N1NO1,-220 ± 4
C#COC1(C)CP1F>>C=C=O.CC1=CP1F,-69 ± 2
C#COC1(C)CP1F>>C=C(C)P(F)C=C=O,-211 ± 2
C#COC1(C)CP1F>>C=C1CP1F.C=C=O,-33 ± 2
C#COC1(C)CP1F>>C/C(CC=C=O)=P\F,-175 ± 2
C#COC1(C)CP1F>>C/C(CC=C=O)=P/F,-174 ± 2
B/N=C\Cl>>C#[N+][BH2-]Cl,-14 ± 1
B/N=C\Cl>>B[N+]#[C-].Cl,94 ± 1
B/N=C\Cl>>B=NCCl,-11 ± 1
COc1ccc(CC(N)=S)cc1>>COc1ccc(CC(=N)S)cc1,45 ± 4
COc1ccc(CC(N)=S)cc1>>COC1=CCC2(C=C1)CC(=N)S2,149 ± 4
COc1ccc(CC(N)=S)cc1>>COC1=CC2NC(=S)CC2=CC1,83 ± 4
COc1ccc(CC(N)=S)cc1>>COc1ccc(C)cc1.N=C=S,73 ± 4
NC(=S)CB(O)O>>N=C(S)CB(O)O,42 ± 2
NC(=S)CB(O)O>>[NH2+]=C(S)C=[B-](O)O,57 ± 2
NC(=S)CB(O)O>>O.OB1CC(=S)N1,175 ± 2
NC(=S)CB(O)O>>NC1(O)CB(O)S1,161 ± 2
NC(=S)CB(O)O>>CC(N)=S.O=BO,131 ± 2
NC(=S)CB(O)O>>CB(O)O.N=C=S,94 ± 2
NC(=S)CBr>>N=C(S)CBr,51 ± 2
NC(=S)CBr>>N/C(S)=C\Br,63 ± 1
NC(=S)CBr>>C=C(N)SBr,65 ± 1
NC(=S)CBr>>CBr.N=C=S,69 ± 2